[1,3] shift of a group: 15 computed examples (gas phase, electronic energies; closed-shell steps only)

barrier, reaction energy in kcal/mol
- NC1=C2C[C@](Br)(C1)S[C@H]2S → N[C@@]12C[C@@](Br)(C/C1=C\S)S2: 11 ± 1, -19 ± 1
- O=CO/C(CCl)=C1\NO1 → O=COC1(CCl)NC1=O: 15 ± 2, -47 ± 1
- O=CNC(=S)S → N=C(S)SC=O: 35 ± 1, +15 ± 1
- C[C@H]1C=N[C@@](Cl)(Br)O1 → C[C@@H]1OC(Br)=N[C@H]1Cl: 37 ± 1, -7 ± 1
- CC1=C(C)C1C=O → Cc1ccoc1C: 41 ± 1, -44 ± 1
- FC1=NC(Cl)CO1 → FC1(Cl)N=CCO1: 43 ± 1, +3 ± 1
- COC1=CC(=N)C(=O)N1O → COC1=NC(=O)C(=N)C1O: 44 ± 2, -42 ± 1
- C[C@H](F)[C@]1(C(N)=C=O)CN1 → CC(F)C1=C(N)C(=O)CN1: 46 ± 1, -44 ± 1
- CC(=O)C[N+](=O)[S-] → C=[N+]([S-])OC(C)=O: 49 ± 1, +3 ± 1
- O=CC1CN1 → C1=CONC1: 59 ± 2, +24 ± 1
- C#C[C@](C)(OC)[C@@H](Cl)CPN → COC=C=C(C)C(Cl)CPN: 68 ± 1, -4 ± 1
- O=C(Cl)NCS → N=C(Cl)OCS: 69 ± 1, +22 ± 1
- COC1=C(N)C(N)C1 → C[C@]1(N)C(=O)C[C@@H]1N: 70 ± 1, -24 ± 1
- CCC(C)(C)C(=C=S)SC → CCC(=S)C(SC)=C(C)C: 73 ± 1, -5 ± 1
- C=COCC(C)C(C)(C)C → CC(CCC=O)C(C)(C)C: 75 ± 1, -16 ± 1